Calculated reaction energies (electronic energies, gas phase; products apart; closed-shell steps only; ±0.7 kcal/mol)

# CCC(S)(OC)OC

| product | reaction energy (kcal/mol) |
|---|---|
| CCC(=S)OC.CO | 4.5 |
| CC=C(OC)OC.S | 20.2 |
| CCC(=O)S.COC | 1.5 |
| CC.COC(=S)OC | 3.5 |
| C/C=C(/S)OC.CO | 21.6 |

* * *

# C[C@H](O)[C@H]1CCSC[C@H]1C

| product | reaction energy (kcal/mol) |
|---|---|
| C=C[C@H]1CCSC[C@H]1C.O | 14.3 |
| C/C=C1/CCSCC1C.O | 11.3 |
| C=C(C)[C@H](CCS)[C@H](C)O | 19.0 |
| CC(C)[C@H](CC=S)[C@H](C)O | 20.1 |
| CC1CCCSC1.CC=O | 12.0 |

* * *

# COC(C)(OC)c1ccncc1

| product | reaction energy (kcal/mol) |
|---|---|
| C=O.CO/C(C)=C1/C=CN=CC1 | 45.1 |
| C=O.CO/C(C)=C1\C=CN=CC1 | 46.5 |
| C=C(OC)c1ccncc1.CO | 19.8 |

* * *

# CCC(CCCl)(OC)OC

| product | reaction energy (kcal/mol) |
|---|---|
| C=CC(CC)(OC)OC.Cl | 20.1 |
| CC/C(=C/CCl)OC.CO | 22.5 |
| C=C.CCC(Cl)(OC)OC | 22.4 |
| CC.COC(=CCCl)OC | 25.2 |

* * *

# N[C@]1(O)[C@@H](O)SC[C@]1(F)C=O

| product | reaction energy (kcal/mol) |
|---|---|
| N.O=C[C@@]1(F)CS[C@H](O)C1=O | 19.3 |
| N[C@](O)(C=O)[C@@](F)(C=O)CS | 13.2 |
| N=C1[C@@H](O)SC[C@]1(F)C=O.O | 20.3 |

* * *

# COC(CCN)(OC)c1ccco1

| product | reaction energy (kcal/mol) |
|---|---|
| C=O.CO/C(CCN)=C1\CC=CO1 | 30.4 |
| COC1(OC)CCN[C@H]2C=C[C@H]1O2 | 64.1 |